COC(=O)OCC(C)C with 8 partners: lowest calculated barriers found (electronic energies, gas phase; reactants and products apart; ±0.8 kcal/mol)

| partner | products | barrier (kcal/mol) | reaction energy (kcal/mol) |
|---|---|---|---|
| formic acid | COC(O)(OC=O)OCC(C)C | 17.1 | 9.8 |
| methylborane | CBOC.CC(C)COC=O | 19.7 | -34.6 |
| dimethylamine | CC(C)COC(=O)N(C)C.CO | 35.0 | -4.3 |
| hydrogen sulfide | COC(O)(S)OCC(C)C | 36.9 | 13.4 |
| methanol | COC(O)(OC)OCC(C)C | 41.0 | 3.4 |
| methanethiol | COC(O)(OCC(C)C)SC | 41.2 | 9.5 |
| methylamine | CNC(O)(OC)OCC(C)C | 42.2 | 5.8 |
| phosphaethene | C=POC(OC)OCC(C)C | 49.6 | -4.9 |